Easiest reactions found, calculated (electronic energies, gas phase; reactants and products apart; closed-shell steps only)

# C/C(Br)=C1\NP1.SC1=COCO1

| product | barrier (kcal/mol) | reaction energy (kcal/mol) | kind |
|---|---|---|---|
| C[C@@](Br)([C@@H]1NP1)[C@H]1OCOC1=S | 15.9 ± 0.8 | -49.2 ± 0.8 | addition |
| C[C@@H](Br)[C@]1([C@H]2OCOC2=S)NP1 | 16.3 ± 0.8 | -50.1 ± 0.8 | addition |
| C[C@@](Br)(C1=NP1)[C@@]1(S)COCO1 | 25.4 ± 0.9 | -33.1 ± 0.8 | addition |
| C[C@@](Br)(C1=NP1)[C@H]1OCO[C@@H]1S | 26.0 ± 0.8 | -37.1 ± 0.8 | addition |
| C[C@@](Br)(C1=NP1)[C@@H]1OCO[C@H]1S | 26.2 ± 0.8 | -37.0 ± 0.8 | addition |

* * *

# CCON=C=C1CNNC1

| product | barrier (kcal/mol) | reaction energy (kcal/mol) | kind |
|---|---|---|---|
| CC=O.N#CC1CNNC1 | 18.9 ± 0.8 | -52.9 ± 0.7 | loss of acetaldehyde |
| CCOC1(C#N)CNNC1 | 22.4 ± 2.1 | -57.1 ± 0.7 | [1,3] shift of a group |
| C=C.O=NC=C1CNNC1 | 58.4 ± 0.7 | 19.3 ± 0.7 | loss of ethylene |

* * *

# CO/C(=C/C#N)CC(C)F

| product | barrier (kcal/mol) | reaction energy (kcal/mol) | kind |
|---|---|---|---|
| C/C=C/C(=C\C#N)OC.F | 62.0 ± 0.7 | 11.9 ± 0.7 | loss of hydrogen fluoride |
| C=C(CC#N)OC.C=CF | 66.4 ± 0.7 | 32.8 ± 0.7 |  |
| C=CC/C(=C\C#N)OC.F | 68.0 ± 0.7 | 17.8 ± 0.7 | loss of hydrogen fluoride |
| CO/C(C=C=N)=C/C(C)F | 73.1 ± 0.7 | 29.8 ± 0.7 | [1,5] hydrogen shift |
| COC1=CC(=N)C(C)(F)C1 | 94.7 ± 0.8 | -3.2 ± 0.7 |  |
| C[C@@H](F)C[C@@]1(C=C=N)CO1 | 100.7 ± 0.7 | 33.5 ± 0.7 |  |